Lowest calculated barriers found (gas phase, electronic energies; reactants and products apart; closed-shell steps only)

From C=C1NC(C)([SiH3])C1=C
1. C=C1[NH2+]C(C)([SiH2-])C1=C; activation energy 55.4 ± 0.6 kcal/mol, reaction energy +45.8 ± 0.6 kcal/mol  ([1,3] hydrogen shift)
2. C=C1N[C@]2(C)[SiH2][C@]12C; activation energy 59.9 ± 2.1 kcal/mol, reaction energy +7.6 ± 0.6 kcal/mol
3. CC1([SiH3])NC2=C1CC2; activation energy 74.8 ± 0.6 kcal/mol, reaction energy +44.9 ± 0.6 kcal/mol  (ring closure (ring of 4))
4. C=C1[C@H]2CN2[C@]1(C)[SiH3]; activation energy 75.6 ± 2.1 kcal/mol, reaction energy +16.1 ± 0.6 kcal/mol

From C#CC(C=C)OCC(=C)N
1. C#C/C=C/C.C=C(N)C=O; activation energy 42.7 ± 0.7 kcal/mol, reaction energy -6.6 ± 0.7 kcal/mol
2. C#CC1CCCC(N)=CO1; activation energy 45.0 ± 0.7 kcal/mol, reaction energy -17.8 ± 0.7 kcal/mol
3. C=C(N)COC1=CCC=C1; activation energy 66.1 ± 0.7 kcal/mol, reaction energy -39.8 ± 0.7 kcal/mol
4. C#CC(C=C)OCC(C)=N; activation energy 66.9 ± 0.7 kcal/mol, reaction energy -3.2 ± 0.7 kcal/mol  ([1,3] hydrogen shift)

From C=NC(N)OC.O=c1cncno1
1. C=N[C@H](N[C@]1(O)C=NC=NO1)OC; activation energy 36.1 ± 0.9 kcal/mol, reaction energy -4.5 ± 0.9 kcal/mol  (addition)
2. CO/C(N)=N\CC1(O)C=NC=NO1; activation energy 40.7 ± 0.9 kcal/mol, reaction energy -23.1 ± 0.9 kcal/mol  (addition)
3. C=NC(N/C=N\OC(=O)C=N)OC; activation energy 66.5 ± 0.9 kcal/mol, reaction energy -7.1 ± 0.9 kcal/mol

From CNC(CN)SSC
1. C=S.CNC(S)CN; activation energy 75.0 ± 0.6 kcal/mol, reaction energy +35.2 ± 0.6 kcal/mol
2. CNC(=S)CN.CS; activation energy 75.7 ± 2.1 kcal/mol, reaction energy +5.9 ± 0.6 kcal/mol  (loss of methanethiol)

From C=C1C[C@](C)(O)[C@@H](C)O1
1. C=C(C)OC(C)C(C)=O; activation energy 52.3 ± 0.4 kcal/mol, reaction energy +4.7 ± 0.4 kcal/mol
2. C=CC(C)(O)CC(C)=O; activation energy 60.0 ± 0.4 kcal/mol, reaction energy +0.4 ± 0.4 kcal/mol
3. C=C1CC(C)=C(C)O1.O; activation energy 75.2 ± 0.4 kcal/mol, reaction energy +10.8 ± 0.4 kcal/mol  (loss of water)
4. C=C1CC(=C)C(C)O1.O; activation energy 75.3 ± 0.4 kcal/mol, reaction energy +17.7 ± 0.4 kcal/mol  (loss of water)
5. C=C(CC(C)=O)OCC; activation energy 89.3 ± 0.4 kcal/mol, reaction energy +7.0 ± 0.4 kcal/mol

From CC1(N)C=N1.O=C(F)CSS
1. C[C@]1(N[C@](O)(F)CSS)C=N1; activation energy 33.6 ± 0.8 kcal/mol, reaction energy -5.7 ± 0.8 kcal/mol  (addition)